Calculated barriers (gas phase, no zero-point energy; ±1.5 kJ/mol)

reactant: OC(C#[CH:1])=C1CCC[CH2:2]1
product: OC(=C=[CH2:1])C1=[CH:2]CCC1
bonds: broken C2-H3; formed C1-H3
barrier: 202 kJ/mol

reactant: C#CC([OH:1])=[C:2]1CCCC1
product: C#CC(=[O:1])[CH:2]1CCCC1
bonds: broken O1-H3; formed C2-H3
barrier: 278 kJ/mol

reactant: OC(C#[CH:1])=[C:2]1CC[CH2:3]C1
product: OC(=C=[CH2:1])[C@:2]12CC[C@H:3]1C2
bonds: broken C3-H4; formed C1-H4, C2-C3
barrier: 309 kJ/mol

reactant: C1CCC(=C([C:2]#[CH:1])[OH:3])C1
product: C1CCC(=C2[C:2](=[CH2:1])[O:3]2)C1
bonds: broken O3-H4; formed C1-H4, C2-O3
barrier: 310 kJ/mol

reactant: C#CC(=C1CC[CH2:2][CH2:3]1)[OH:1]
product: C#CC(C(CC[CH3:2])=[CH2:3])=[O:1]
bonds: broken O1-H4, C2-C3; formed C2-H4
barrier: 364 kJ/mol